Isomers by computed energy, kJ/mol (electronic energies, gas phase; best shapes found; from a machine-learned potential, ±2 kJ/mol)

N/C=C1/SC[SiH2]S1 < N/C=C1\SC[SiH2]S1 < S=C1CN[SiH2]CS1 < N=CC(=S)SC[SiH3] < N=C=C(S)SC[SiH3]
0, 3, 10, 139, 218

N=C[C@@H]1CC(=O)[C@H]1N=O < N=C[C@@H]1CC(=O)[C@@H]1N=O < C=C1ONC=C/C1=N\O < C=C1ON=C[C@@H]2[C@H]1N2O < C=C1ONC=CC1N=O
0, 8, 56, 136, 148